Calculated reactions and barriers (gas phase, electronic energies; products apart; closed-shell steps only; from a machine-learned potential)

C[C@@H]1[C@H](O)C(=N)C[C@H]1[NH:3][CH2:2][CH3:1]>>C[C@@H]1[C@H](O)C(=N)C[C@H]1[NH2:3].[CH2:1]=[CH2:2]
broken C1–H4, C2–N3; formed N3–H4
barrier 311 ± 3 kJ/mol   ΔE = 93 ± 3 kJ/mol

C[C@@H]1[C@H](O)C(=N)C[C@H]1[NH:3][CH2:2][CH3:1]>>C[C@@H]1[C@H](O)C(=N)C[C@H]1[N:3]=[CH2:2].[CH4:1]
broken C1–C2, N3–H4; formed C1–H4
barrier 358 ± 9 kJ/mol   ΔE = 68 ± 3 kJ/mol

CCN[C@@H]1CC(=N)[C@@H:1]([OH:2])[C@H:3]1C>>CCNC(CC(=N)[CH:1]=[O:2])[CH2:3]C
broken C1–C3, O2–H4; formed C3–H4
barrier 408 ± 3 kJ/mol   ΔE = 44 ± 3 kJ/mol

CCN[C@H]1[C@H](C)[C@H](O)[C:2](=[NH:3])[CH2:1]1>>CCN[C@@H]([C@H](C)[C@H](O)[C:2]#[N:3])[CH3:1]
broken C1–C2, N3–H4; formed C1–H4
barrier 416 ± 3 kJ/mol   ΔE = 22 ± 3 kJ/mol